Isomers, calculated energies in eV (gas phase, no zero-point energy; best shapes found)

| isomer | energy |
|---|---|
| C=C1CC(=O)C(P)C1 | 0.00 |
| C=C1CC(O)=C(P)C1 | 0.28 ± 0.02 |
| C=C(C)CC(P)=C=O | 0.77 ± 0.02 |
| C[C@]12CC(=O)[C@@]1(P)C2 | 0.90 ± 0.02 |
| C[C@]12CC(=P)[C@@]1(O)C2 | 1.65 ± 0.02 |
| C[C@]12C=C(O)[C@@]1(P)C2 | 2.05 ± 0.02 |

| isomer | energy |
|---|---|
| C[C@@H]1CO[C@]2(P)S[C@]12C | 0.00 |
| C=C1[C@H](C)CO[C@]1(P)S | 0.33 ± 0.03 |
| C=C(C(=P)S)C(C)CO | 0.62 ± 0.03 |
| C=C(C(P)=S)C(C)CO | 0.66 ± 0.03 |

| isomer | energy |
|---|---|
| CC(C)(C)C(C=O)C/C=C\C=O | 0.00 |
| CC(C)(C)/C(C=O)=C\C=C/CO | 0.39 ± 0.02 |
| CC(C)(C)[C@H](C=O)/C=C\[C@H]1CO1 | 0.95 ± 0.02 |

| isomer | energy |
|---|---|
| C#CC(/C=C/C=O)CC=C | 0.00 |
| C#C/C=C/C(C=O)CC=C | 0.06 ± 0.02 |
| C=CCC1C=C=C=COC1 | 1.40 ± 0.02 |

| isomer | energy |
|---|---|
| C=C(/C=C/C)C(C)=C=O | 0.00 |
| CC(=C=O)C1=CC(C)C1 | 0.32 ± 0.02 |
| C/C(C=O)=C1\C[C@H]2C[C@@H]12 | 0.52 ± 0.02 |
| CC1=C=CC(C)CC1=O | 0.64 ± 0.02 |

| isomer | energy |
|---|---|
| C=CN(C)C=S | 0.00 |
| C=C/N=C/SC | 0.25 ± 0.02 |
| C=CS/C=N/C | 0.51 ± 0.02 |
| C[N+]1=CCC1[S-] | 1.62 ± 0.02 |

| isomer | energy |
|---|---|
| C=C1C=NCN1 | 0.00 |
| C=[NH+][C-](C)C#N | 0.88 ± 0.02 |
| CC1=C=NCN1 | 2.21 ± 0.02 |

| isomer | energy |
|---|---|
| CC1NB(O)C1=N | 0.00 |
| CB(O)NC=C=N | 0.09 ± 0.02 |
| CB(O)C(=N)C=N | 0.43 ± 0.02 |
| CB(O)C(N)=C=N | 0.80 ± 0.02 |
| CB(O)N[C]C=N | 1.36 ± 0.02 |

| isomer | energy |
|---|---|
| CSCC(OCO)C(N)=O | 0.00 |
| CSCOCOCC(N)=O | 0.41 ± 0.03 |
| CCSOCOCC(N)=O | 0.78 ± 0.03 |
| CSCOCOCC(=N)O | 1.15 ± 0.03 |

| isomer | energy |
|---|---|
| COC1C=CCO1 | 0.00 |
| C/C=C(\C=O)OC | 0.09 ± 0.01 |
| C=CC(C=O)OC | 0.35 ± 0.01 |